Computed reactions and barriers (electronic energies, gas phase; products apart; closed-shell steps only; from a machine-learned potential, ±0.5 kcal/mol)

C#C/C=C/[CH:1]=C/[NH:2]C(C)=O>>C#C/C=C/[CH2:1]/C=[N:2]/C(C)=O
broken N2–H3; formed C1–H3
barrier 75.0 kcal/mol, ΔE 13.2 kcal/mol

---

COC(/C=C\C=[CH:1]\C(=O)O)=[O:2]>>COC1=CC=C[CH:1](C(=O)O)[O:2]1
formed C1–O2
barrier 36.0 kcal/mol, ΔE 18.5 kcal/mol

C[O:3][C:2](=O)/C=C\C=[CH:1]\C(=O)O>>C[O:3][CH:1](/C=C\C=[C:2]=O)C(=O)O
broken C2–O3; formed C1–O3
barrier 53.9 kcal/mol, ΔE 30.0 kcal/mol

COC(=O)/C=C\C=[CH:1]\[C:2](=O)[OH:3]>>COC(=O)/C=C\C=[CH2:1].O=[C:2]=[O:3]
broken C1–C2, O3–H4; formed C1–H4
barrier 77.8 kcal/mol, ΔE -3.1 kcal/mol